Computed reactions, easiest found (gas phase, no zero-point energy; products apart; closed-shell steps only; ±0.6 kcal/mol)

reactant: C/C=C(/CNN)C(C)C
product: CC(C)[C@@H]1CN(N)[C@H]1C
barrier: 67.2 kcal/mol
reaction energy: -0.8 kcal/mol

reactant: C/C=C(/CNN)C(C)C
product: C/C=C(/C=N)C(C)C.N
barrier: 68.7 kcal/mol
reaction energy: -14.6 kcal/mol

reactant: C/C=C(/CNN)C(C)C
product: C.C=C/C(=C/C)CNN
barrier: 79.8 kcal/mol
reaction energy: 16.3 kcal/mol

---

reactant: CO/C(C)=C\C(O)SF
product: CO/C(C)=C\C=O.FS
barrier: 40.7 kcal/mol
reaction energy: 15.7 kcal/mol

reactant: CO/C(C)=C\C(O)SF
product: CO/C(C)=C\[CH-][S+](O)F
barrier: 46.5 kcal/mol
reaction energy: 18.8 kcal/mol

reactant: CO/C(C)=C\C(O)SF
product: CO/C(C)=C\C(O)=S.F
barrier: 54.6 kcal/mol
reaction energy: -18.7 kcal/mol